Computed reactions and their energies (gas phase, no zero-point energy; reactants and products apart; ±3 kJ/mol)

# NC1(Cl)CCC(=S)C1=O
* N=C1CCC(=S)C1(O)Cl, ΔE = 20 kJ/mol
* Cl.N=C1CCC(=S)C1=O, ΔE = 94 kJ/mol
* Cl.NC1=CCC(=S)C1=O, ΔE = 44 kJ/mol
* N=C(Cl)CCC(S)=C=O, ΔE = 64 kJ/mol
* N[C@H]1C(=O)C(=S)C[C@H]1Cl, ΔE = 20 kJ/mol
* O=C1[C@]2(Cl)CC[C@@]1(S)N2, ΔE = 91 kJ/mol
# [O-]c1cccc(-c2ccc(Cl)cc2)c1
* Oc1[c-]c(-c2ccc(Cl)cc2)ccc1, ΔE = 143 kJ/mol
* Oc1[c-]ccc(-c2ccc(Cl)cc2)c1, ΔE = 157 kJ/mol
# CC12CCC1=NN2
* CC1=C(N=N)CC1, ΔE = -116 kJ/mol
* CC(=N)CCC#N, ΔE = -329 kJ/mol
* CC12CCC1=[NH+][N-]2, ΔE = 55 kJ/mol
# C=C1CCBO1.FC1=NC1Cl
* F[C@]1(CC2=CCBO2)N[C@H]1Cl, ΔE = -163 kJ/mol
* F[C@]1(C[C@@H]2CCBO2)N=C1Cl, ΔE = -134 kJ/mol
* C[C@]1([C@@]2(F)N=C2Cl)CCBO1, ΔE = -142 kJ/mol
* CC1(N2C(F)=C2Cl)CCBO1, ΔE = 71 kJ/mol
# OC/C(=N\F)SCCBr
* BrCC[S+]1[C-]=N1.C=O.F, ΔE = 115 kJ/mol
* C=O.F.N#CSCCBr, ΔE = -78 kJ/mol
* OC/C(F)=N\SCCBr, ΔE = -137 kJ/mol
* C=CBr.OCC(=S)NF, ΔE = 121 kJ/mol
* Br.C=CS/C(CO)=N/F, ΔE = 95 kJ/mol
* F/N=C(/S)COCCBr, ΔE = 46 kJ/mol
# ClC1CCNCN1
* C1=NCNCC1.Cl, ΔE = 56 kJ/mol
* C=NC(Cl)CCN, ΔE = 48 kJ/mol
* C=NCCC(N)Cl, ΔE = 31 kJ/mol